Lowest calculated barriers found (electronic energies, gas phase; reactants and products apart; closed-shell steps only)

Reactions of O/C=N/C(O)Br.OC#CSCO
- OCS/C=C(\O)C(O)/N=C(\O)Br: barrier 126 ± 4 kJ/mol   reaction energy -204 ± 4 kJ/mol  (addition)

---

Reactions of CO/C(Cl)=C/N
- CC(N)C(=O)Cl: barrier 190 ± 9 kJ/mol   reaction energy -123 ± 2 kJ/mol  ([1,3] shift of a group)
- COC(Cl)[C]N: barrier 251 ± 2 kJ/mol   reaction energy 120 ± 2 kJ/mol  ([1,2] hydrogen shift)

---

Reactions of C/C(F)=C(\S)CBr
- C=C(S)C(C)(F)Br: barrier 186 ± 2 kJ/mol   reaction energy 8 ± 2 kJ/mol  ([1,3] shift of a group)
- Br.C=C(F)C(=C)S: barrier 205 ± 2 kJ/mol   reaction energy 90 ± 2 kJ/mol  (loss of hydrogen bromide)
- C=C(F)C(=S)CBr.[H][H]: barrier 252 ± 2 kJ/mol   reaction energy 157 ± 2 kJ/mol  (loss of hydrogen)
- CC(F)C(=S)CBr: barrier 263 ± 2 kJ/mol   reaction energy 6 ± 2 kJ/mol  ([1,3] hydrogen shift)
- C=C=C(S)CBr.F: barrier 311 ± 2 kJ/mol   reaction energy 121 ± 2 kJ/mol  (loss of hydrogen fluoride)
- CBr.CC(F)=C=S: barrier 352 ± 2 kJ/mol   reaction energy 151 ± 2 kJ/mol  (loss of bromomethane)

---

Reactions of COC1=C(C)C(C)NCN1C
- CO[C@@H]1N(C)CN[C@H]2C[C@]21C: barrier 397 ± 9 kJ/mol   reaction energy 60 ± 3 kJ/mol

---

Reactions of C=C=CC(=C)[C@@H](O)[C@@H](C)O
- C=C=C/C(C)=C/O.CC=O: barrier 197 ± 2 kJ/mol   reaction energy 57 ± 2 kJ/mol  (loss of acetaldehyde)
- C=C=CC(=C)C(O)C=C.O: barrier 320 ± 2 kJ/mol   reaction energy 81 ± 2 kJ/mol  (loss of water)
- C=C=C[C@H]1CO[C@H](C)[C@@H]1O: barrier 329 ± 2 kJ/mol   reaction energy -12 ± 2 kJ/mol

---

Reactions of CC#COCl.CSN(N)SO
- CSN(NC(C)=C=O)SO.Cl: barrier -2 ± 9 kJ/mol   reaction energy -312 ± 3 kJ/mol

---

Reactions of C[C@H](Br)[C@@H](C)N=C=O
- C=CC(C)Br.N#CO: barrier 251 ± 2 kJ/mol   reaction energy 186 ± 2 kJ/mol
- C/C=C(/C)Br.N#CO: barrier 260 ± 2 kJ/mol   reaction energy 176 ± 2 kJ/mol
- C/C=N/C=O.C=CBr: barrier 320 ± 2 kJ/mol   reaction energy 190 ± 2 kJ/mol

---

Reactions of CC#CC(=O)S.FC1=NCC1S
- CC#C[C@@](O)(S)S[C@@H]1CN=C1F: barrier 167 ± 4 kJ/mol   reaction energy -8 ± 4 kJ/mol  (addition)

---

Reactions of CC(C)=N/C(O)=N/C#N
- CC(C)=NC(=O)N=C=N: barrier 125 ± 3 kJ/mol   reaction energy 7 ± 3 kJ/mol  ([1,5] hydrogen shift)

---

Reactions of CC1(C=O)CC=C(CF)C1
- C[C@@]12C/C(=C/F)[C@@H](C1)[C@@H]2O: barrier 229 ± 3 kJ/mol   reaction energy 74 ± 3 kJ/mol
- C=O.CC1=CC=C(CF)C1: barrier 267 ± 3 kJ/mol   reaction energy 108 ± 3 kJ/mol  (loss of formaldehyde)
- C=O.CC1=CC(CF)=CC1: barrier 276 ± 3 kJ/mol   reaction energy 110 ± 3 kJ/mol  (loss of formaldehyde)
- C[C@@]12C=C[C@@](CF)(C1)[C@@H]2O: barrier 279 ± 3 kJ/mol   reaction energy 116 ± 3 kJ/mol
- C=C1C=CC(C)(C=O)C1.F: barrier 307 ± 3 kJ/mol   reaction energy 37 ± 3 kJ/mol  (loss of hydrogen fluoride)
- C[C@@]12CO[C@@H](C1)/C(=C\F)C2: barrier 348 ± 3 kJ/mol   reaction energy 34 ± 3 kJ/mol
- C[C@@]12CO[C@@H](C1)/C(=C/F)C2: barrier 349 ± 3 kJ/mol   reaction energy 28 ± 3 kJ/mol

---

Reactions of C=NC(C)C(=C)O
- C=C1OCNC1C: barrier 175 ± 2 kJ/mol   reaction energy -32 ± 2 kJ/mol
- CC1NCCC1=O: barrier 180 ± 2 kJ/mol   reaction energy -94 ± 2 kJ/mol
- C#N.C/C=C(/C)O: barrier 194 ± 2 kJ/mol   reaction energy 8 ± 2 kJ/mol  (loss of hydrogen cyanide)
- C[C@@H]1N2CC[C@@]12O: barrier 227 ± 2 kJ/mol   reaction energy 72 ± 2 kJ/mol
- C/C=N/C.C=C=O: barrier 231 ± 2 kJ/mol   reaction energy 63 ± 2 kJ/mol  (loss of ketene)
- C/C=N\C.C=C=O: barrier 232 ± 2 kJ/mol   reaction energy 77 ± 2 kJ/mol  (loss of ketene)
- C=NC(C)C(C)=O: barrier 262 ± 2 kJ/mol   reaction energy -41 ± 2 kJ/mol  ([1,3] hydrogen shift)

---

Reactions of CCC(O)(NC)SC
- CCC(=O)NC.CS: barrier 106 ± 2 kJ/mol   reaction energy -20 ± 2 kJ/mol  (loss of methanethiol)
- CC/C(=N\C)SC.O: barrier 223 ± 2 kJ/mol   reaction energy 29 ± 2 kJ/mol  (loss of water)
- CC.CNC(=O)SC: barrier 315 ± 2 kJ/mol   reaction energy -35 ± 2 kJ/mol  (loss of ethane)
- CNC(C)(O)CSC: barrier 353 ± 2 kJ/mol   reaction energy -5 ± 2 kJ/mol